Retro-[2+2] cycloaddition, calculated barrier and reaction energy (electronic energies, gas phase; products apart; closed-shell steps only)

(barrier, reaction energy; kcal/mol)
O=C(C(F)Cl)N1CSC1>>C=NC(=O)C(F)Cl.C=S  62.4 ± 0.6  +30.5 ± 0.6
CN1CC(C)(CCN)O1>>C=NC.CC(=O)CCN  39.2 ± 2.1  -30.7 ± 0.6
CC(=N)N=C1SC(C)(N)S1>>CC(=N)N=C=S.CC(N)=S  26.8 ± 0.7  +4.8 ± 0.8
C[C@@H]1O[C@H](C)/C1=C/S>>CC=C=CS.CC=O  72.3 ± 0.6  +19.1 ± 0.6
FC1NC(=C(Br)Br)O1>>N=C=C(Br)Br.O=CF  48.1 ± 0.6  +8.0 ± 0.6
CC1(Br)C=CO1>>C#C.CC(=O)Br  67.9 ± 0.5  +6.2 ± 0.4